Computed reactant, transition state and product (gas phase, no zero-point energy; machine-learned potential, ±2 kJ/mol)

C=C1C(C)CCCN1C → C=CCC(C)/C(C)=N/C

Reactant (Å):
C -1.178 -1.382 1.084
C -0.338 -0.779 0.221
C -0.795 0.064 -0.943
C -2.286 0.004 -1.224
C -0.332 1.518 -0.729
C 1.030 1.581 -0.027
C 1.786 0.279 -0.255
N 1.049 -0.855 0.302
C 1.604 -1.462 1.489
H -0.827 -1.944 1.934
H -2.241 -1.343 0.920
H -0.270 -0.322 -1.822
H -2.855 0.392 -0.379
H -2.523 0.617 -2.093
H -2.616 -1.014 -1.421
H -1.084 2.043 -0.137
H -0.286 2.016 -1.699
H 0.892 1.708 1.048
H 1.616 2.428 -0.384
H 2.763 0.309 0.221
H 1.955 0.129 -1.325
H 1.343 -0.917 2.406
H 1.234 -2.481 1.588
H 2.686 -1.505 1.397

Transition state (Å), 285 kJ/mol above it:
C -0.775 -0.462 1.346
C -0.232 -0.840 0.111
C -0.745 -0.072 -1.081
C -2.218 -0.266 -1.406
C -0.429 1.441 -0.782
C 0.706 1.517 0.220
C 1.842 0.781 -0.164
N 1.011 -1.278 -0.032
C 1.656 -1.811 1.165
H -0.409 -0.889 2.268
H -1.792 -0.088 1.380
H -0.146 -0.394 -1.933
H -2.851 0.005 -0.560
H -2.505 0.367 -2.247
H -2.431 -1.300 -1.670
H -1.322 1.922 -0.379
H -0.176 1.937 -1.719
H 0.109 0.770 1.134
H 0.838 2.407 0.825
H 2.726 0.769 0.459
H 1.976 0.464 -1.184
H 1.694 -1.097 1.992
H 1.129 -2.700 1.516
H 2.674 -2.096 0.911

Product (Å), at 42 kJ/mol:
C -0.751 -0.461 1.508
C -0.071 -0.740 0.193
C -0.438 0.135 -0.985
C -1.814 -0.266 -1.518
C -0.415 1.626 -0.653
C 0.915 2.201 -0.263
C 2.085 1.563 -0.285
N 0.784 -1.664 -0.006
C 1.136 -2.536 1.106
H -0.888 -1.367 2.093
H -1.724 0.004 1.358
H 0.304 -0.072 -1.757
H -2.595 -0.094 -0.775
H -2.065 0.321 -2.402
H -1.829 -1.319 -1.790
H -1.140 1.840 0.140
H -0.784 2.175 -1.526
H -0.142 0.231 2.094
H 0.897 3.240 0.046
H 2.994 2.074 -0.001
H 2.170 0.526 -0.580
H 1.404 -1.979 2.007
H 0.307 -3.203 1.355
H 1.983 -3.149 0.815

Changing bonds at start, saddle and product (Å; atoms numbered as listed): C6–H18 1.09, 1.32, 3.25; C7–N8 1.46, 2.22, 3.49; C1–H18 3.72, 1.53, 1.09


OC1(S[SiH3])CN1 → OC(=S)CN[SiH3]

Reactant (Å):
O 1.151 -1.804 -0.821
C 0.599 -0.791 -0.058
S 1.439 0.791 -0.242
Si -0.294 2.043 -0.303
C -0.026 -1.210 1.197
N -0.850 -0.708 0.060
H 1.318 -1.448 -1.699
H -1.157 1.763 -1.459
H -1.049 2.013 0.957
H 0.324 3.374 -0.468
H 0.002 -0.555 2.054
H -0.046 -2.272 1.395
H -1.260 -1.494 -0.435

Transition state (Å), 64 kJ/mol above it:
O 1.258 -1.820 -0.815
C 0.878 -0.760 -0.044
S 1.765 0.755 -0.070
Si -0.575 1.580 -0.180
C -0.036 -1.045 1.057
N -0.597 -0.321 -0.136
H 1.793 -1.458 -1.530
H -1.959 1.536 -0.756
H -0.734 1.948 1.235
H -0.024 2.683 -0.995
H 0.013 -0.451 1.956
H -0.412 -2.055 1.150
H -1.221 -0.891 -0.695

Product (Å), at -91 kJ/mol:
O 1.386 -1.661 -0.959
C 1.399 -0.726 -0.001
S 2.601 0.351 0.192
Si -1.288 1.434 -0.112
C 0.127 -0.779 0.809
N -1.000 -0.255 0.057
H 2.191 -1.548 -1.482
H -2.601 1.570 -0.768
H -1.297 2.016 1.243
H -0.285 2.170 -0.914
H 0.266 -0.187 1.710
H -0.061 -1.816 1.095
H -1.287 -0.866 -0.691

Changing bonds at start, saddle and product (Å; atoms numbered as listed): C2–N6 1.46, 1.54, 2.44; S3–Si4 2.14, 2.48, 4.05; Si4–N6 2.83, 1.90, 1.72


C/C=C(/C#N)N1CN1 → C=C/C(C#N)=N/CN

Reactant (Å):
C 1.561 1.011 -1.103
C 0.199 1.305 -0.574
C -0.660 0.383 -0.121
C -1.973 0.754 0.323
N -3.037 1.020 0.697
N -0.410 -1.022 -0.126
C -0.569 -1.671 1.150
N 0.777 -1.360 0.718
H 1.653 -0.027 -1.408
H 2.318 1.206 -0.343
H 1.776 1.651 -1.956
H -0.135 2.334 -0.551
H -0.920 -1.077 1.984
H -0.926 -2.690 1.107
H 1.166 -2.182 0.263

Transition state (Å), 186 kJ/mol above it:
C 1.292 0.743 -1.204
C -0.014 1.226 -0.971
C -0.915 0.335 -0.385
C -1.968 0.833 0.462
N -2.840 1.199 1.132
N -0.513 -0.943 -0.320
C -0.289 -1.432 1.031
N 1.057 -0.892 0.940
H 1.375 -0.210 -1.717
H 1.368 0.111 -0.013
H 2.052 1.471 -1.453
H -0.219 2.287 -0.911
H -0.878 -0.948 1.809
H -0.339 -2.515 1.098
H 1.651 -1.630 0.566

Product (Å), at -128 kJ/mol:
C 0.797 1.031 -2.352
C -0.095 1.387 -1.426
C -0.418 0.535 -0.266
C -1.495 1.035 0.584
N -2.347 1.449 1.250
N 0.198 -0.555 -0.026
C -0.154 -1.358 1.144
N 0.998 -1.741 1.918
H 1.314 0.086 -2.282
H 1.457 -0.923 2.293
H 1.014 1.681 -3.186
H -0.625 2.327 -1.490
H -0.860 -0.844 1.801
H -0.636 -2.259 0.764
H 1.671 -2.218 1.333

Bond lengths, start to saddle to product (Å; atoms in order): C1–H10 1.09, 1.35, 5.08; N6–N8 1.50, 2.01, 2.41; N8–H10 3.18, 1.42, 1.01